Isomers, calculated energies in kcal/mol (electronic energies, gas phase; best shapes found; from a machine-learned potential, ±0.6 kcal/mol)

C[C@H]1CC[C@]2(C[C@@](C)(Cl)O2)O1  0
C=C(C)O[C@@]1(Cl)CC[C@H](C)O1  7
C=CCCC(O)(Cl)OC(=C)C  19
C=C(C)O/C(Cl)=C/CC(C)O  25

CC(=O)CC(F)C=C=O  0
CC(=O)CC1(F)CC1=O  26
C/C(O)=C/C1(F)CC1=O  34

CSC(F)C(N)(N)Cl  0
CSC(F)(Cl)C(N)N  3
CC(F)(SCl)C(N)N  5

O=C1BNC2=C1CCC2  0
B=NC1=C(C=O)CCC1  10
BNC1=CCCC1=C=O  16
BN=C1CCCC1=C=O  17

CC(C)C1(S)ONCS1  0
CC(C)C(=S)ONCS  4
CC(C)C(=S)SCNO  5
CC(C)=C(S)ONCS  19

C=C/C(C)=C/C=N  0
C=C/C(C)=C\C=N  1
C=CC1(C)C=NC1  18
C=C[C@]1(C)[C@@H]2N[C@@H]21  46
C[C@@H]1N2[C@H]3[C@@H]2[C@@]13C  59